Computed reactions, easiest found (gas phase, electronic energies; reactants and products apart; from a machine-learned potential, ±0.8 kcal/mol)

{
 "reactant": "C/N=c1/sonc1S.O=C1CC=C1Cl",
 "reactions_kcal_mol": [
  {
   "product": "C=N[C@]1([C@@]2(Cl)CCC2=O)SON=C1S",
   "reaction_energy": -20,
   "barrier": 31,
   "type": "addition"
  },
  {
   "product": "C=N[C@]1([C@@H]2CC(=O)[C@H]2Cl)SON=C1S",
   "reaction_energy": -22,
   "barrier": 40,
   "type": "addition"
  }
 ]
}
{
 "reactant": "C=C1COC1F.CCOCNS",
 "reactions_kcal_mol": [
  {
   "product": "CCOCN(S)C[C@H]1CO[C@@H]1F",
   "reaction_energy": -24,
   "barrier": 49,
   "type": "addition"
  },
  {
   "product": "C[C@H](C[C@@H]1CO[C@H]1F)OCNS",
   "reaction_energy": -30,
   "barrier": 89,
   "type": "addition"
  }
 ]
}
{
 "reactant": "O=C1OCCC(Cl)/C1=C/S",
 "reactions_kcal_mol": [
  {
   "product": "OC1=C(C=S)C(Cl)CCO1",
   "reaction_energy": 2,
   "barrier": 5,
   "type": "[1,5] hydrogen shift"
  },
  {
   "product": "Cl.O=C1OCC=C/C1=C/S",
   "reaction_energy": 15,
   "barrier": 48,
   "type": "loss of hydrogen chloride"
  },
  {
   "product": "O=C=C(CS)C(Cl)CC=O",
   "reaction_energy": 27,
   "barrier": 77
  },
  {
   "product": "O=CCC(Cl)/C(C=O)=C/S",
   "reaction_energy": 21,
   "barrier": 78
  },
  {
   "product": "C=CC(Cl)/C(=C/S)C(=O)O",
   "reaction_energy": 10,
   "barrier": 80
  }
 ]
}
{
 "reactant": "C/C(Br)=C1/CO[C@H](O)N[C@@H]1N",
 "reactions_kcal_mol": [
  {
   "product": "C/C(Br)=C(\\C=N)COC=O.N",
   "reaction_energy": 8,
   "barrier": 34,
   "type": "loss of ammonia"
  },
  {
   "product": "C/C(Br)=C(/COC=O)C(N)N",
   "reaction_energy": -4,
   "barrier": 53
  },
  {
   "product": "C=C(Br)[C-]1CO[C@H](O)[NH2+][C@@H]1N",
   "reaction_energy": 51,
   "barrier": 57,
   "type": "[1,5] hydrogen shift"
  },
  {
   "product": "C/C(Br)=C(\\C=N)COC(N)O",
   "reaction_energy": 8,
   "barrier": 59
  },
  {
   "product": "C/C(Br)=C(/CO)C(N)/N=C/O",
   "reaction_energy": 4,
   "barrier": 59
  },
  {
   "product": "C[C@@H](Br)[C@@]12CO[C@@H](N[C@@H]1N)O2",
   "reaction_energy": -7,
   "barrier": 76
  }
 ]
}